Calculated barriers (electronic energies, gas phase; from a machine-learned potential, ±0.7 kcal/mol)

CC(C)(CC(=O)F)[C:1]#C[SH:2]>>CC(C)(CC(=O)F)[CH:1]=C=[S:2]
broken S2–H3; formed C1–H3
barrier 45.4 kcal/mol

C[C:1](C)(C#[C:2]S)[CH2:3]C(F)=[O:4]>>C[C:1](C)=C=[C:2](S)[O:4]C(F)=[CH2:3]
broken C1–C3; formed C2–O4
barrier 54.7 kcal/mol

CC(C)(C#CS)[CH2:1][C:2](=O)[F:3]>>CC(C)(C#CS)[CH:1]=[C:2]=O.[FH:3]
broken C1–H4, C2–F3; formed F3–H4
barrier 61.4 kcal/mol

C[C:1](C#CS)([CH3:2])[CH2:3]C(F)=[O:4]>>C[C:1](C#CS)=[CH2:2].FC(=[CH2:3])[OH:4]
broken C1–C3, C2–H5; formed O4–H5
barrier 64.7 kcal/mol

CC(C)([C:1]#[C:2]S)[CH2:3]C(F)=[O:4]>>CC1(C)[CH:1]=[C:2](S)[O:4]C(F)=[CH:3]1
broken C3–H5; formed C1–H5, C2–O4
barrier 70.7 kcal/mol

CC(C)(C#CS)[CH2:1]C(F)=[O:2]>>CC(C)(C#CS)/[CH:1]=C(/F)[OH:2]
broken C1–H3; formed O2–H3
barrier 81.7 kcal/mol